Loss of acetaldehyde, calculated (gas phase, electronic energies; products apart; closed-shell steps only; ±0.6 kcal/mol)

reaction energy, barrier in kcal/mol
C[C@@H](O)[C@H]1C[C@@H](O)C1 → CC=O.OC1CCC1: 16, 92
C=C[C@@H](C(=O)[C@H](C)F)[C@@H](C)O → C=C/C=C(\O)C(C)F.CC=O: 20, 36
CCOC(O)/C=C(\CC)OC → CC=O.CCC(/C=C/O)OC: 14, 55
CC(=C=C=N)OC(C)O → CC(O)=C=C=N.CC=O: 15, 56
C[C@@H](O)[C@]1(P)CN1C → CC=O.CN1CC1P: 19, 78
C[C@H](C(N)=O)[C@@H](C)O → CC=O.CCC(N)=O: 17, 91
CC(=O)N(C)/C=C/N → C=N/C=C/N.CC=O: 35, 92
C=CONC → C=N.CC=O: -28, 30
CCOC(O)/N=C/CN → CC=O.NCC/N=C\O: 6, 46
CC(=C=C=N)OC(C)O → CC(=O)C=C=N.CC=O: -7, 20
CCOC(O)/N=C/CN → CC=O.NCC/N=C/O: 3, 41